Lowest calculated barriers found (electronic energies, gas phase; reactants and products apart; closed-shell steps only; from a machine-learned potential)

C=C=C1CC(C)P1SN
→ C=C=C1CC(C)P1(N)=S: barrier 50.7 ± 2.1 kcal/mol   energy change -33.6 ± 0.6 kcal/mol
→ C=C=C(/C=C/C)PSN: barrier 59.0 ± 0.6 kcal/mol   energy change 4.3 ± 0.6 kcal/mol
→ C=CC/C(C=C)=P\SN: barrier 64.2 ± 0.6 kcal/mol   energy change -4.9 ± 0.6 kcal/mol
→ C=CC1=CC(C)P1SN: barrier 83.2 ± 0.7 kcal/mol   energy change -15.0 ± 0.6 kcal/mol

* * *

CC(C)COCC(F)F
→ CC(C)CO/C=C/F.F: barrier 72.2 ± 0.6 kcal/mol   energy change 21.2 ± 0.6 kcal/mol
→ C=C(F)F.CC(C)CO: barrier 84.5 ± 0.6 kcal/mol   energy change 19.8 ± 0.6 kcal/mol
→ CC(C)C.O=CC(F)F: barrier 87.0 ± 0.6 kcal/mol   energy change 10.3 ± 0.6 kcal/mol

* * *

CC12CC=C1C(=N)CC2=O
→ C=CC1=C(C)C(=O)CC1=N: barrier 26.2 ± 0.7 kcal/mol   energy change -33.0 ± 0.7 kcal/mol
→ C[C@@]12C=C[C@@]13C(=N)C[C@@]23O: barrier 55.0 ± 0.7 kcal/mol   energy change 39.4 ± 0.7 kcal/mol
→ C=C1CC=C=C(N)CC1=O: barrier 57.3 ± 0.7 kcal/mol   energy change 9.0 ± 0.7 kcal/mol
→ CC12C=CC1=C(N)CC2=O: barrier 81.2 ± 0.7 kcal/mol   energy change 6.5 ± 0.7 kcal/mol
→ CC1(C(=O)CC#N)C=CC1: barrier 91.5 ± 0.7 kcal/mol   energy change -9.1 ± 0.7 kcal/mol

* * *

C#CCCOC.C#[N+][O-]
→ COCCc1ccno1: barrier 13.1 ± 0.7 kcal/mol   energy change -81.0 ± 0.6 kcal/mol
→ COCCc1cnoc1: barrier 15.2 ± 0.7 kcal/mol   energy change -78.6 ± 0.6 kcal/mol
→ C#CCCOC/C=N\O: barrier 50.4 ± 0.7 kcal/mol   energy change -34.2 ± 0.6 kcal/mol

* * *

CCCOC.CN(C)C
→ C=[N+]([CH2-])C.CCC.CO: barrier 94.0 ± 0.8 kcal/mol   energy change 41.8 ± 0.6 kcal/mol
→ CCCO.CCN(C)C: barrier 97.6 ± 2.1 kcal/mol   energy change -10.0 ± 0.6 kcal/mol
→ CCCCN(C)C.CO: barrier 100.2 ± 2.1 kcal/mol   energy change -7.1 ± 0.6 kcal/mol

* * *

CCC(=C=N)C=N
→ CC/C(C#N)=C/N: barrier 27.2 ± 0.5 kcal/mol   energy change -26.2 ± 0.5 kcal/mol
→ CCC1(C=N)C=N1: barrier 62.7 ± 0.5 kcal/mol   energy change 19.2 ± 0.5 kcal/mol
→ C=C.N=CC#CN: barrier 68.9 ± 0.5 kcal/mol   energy change 43.1 ± 0.5 kcal/mol
→ N=CC1=[C-][NH2+]CC1: barrier 71.3 ± 2.1 kcal/mol   energy change 37.1 ± 0.5 kcal/mol
→ C.C=C(C#N)C=N: barrier 82.2 ± 0.5 kcal/mol   energy change -1.1 ± 0.5 kcal/mol

* * *

C#CCOC.O=[O+][O-]
→ COCC1=COOO1: barrier 7.0 ± 0.4 kcal/mol   energy change -63.9 ± 0.3 kcal/mol

* * *

OCOCCl
→ C=O.OCCl: barrier 50.6 ± 0.3 kcal/mol   energy change 16.0 ± 0.3 kcal/mol
→ CO.O=CCl: barrier 72.1 ± 0.4 kcal/mol   energy change 8.1 ± 0.4 kcal/mol
→ CCl.O=CO: barrier 84.2 ± 0.4 kcal/mol   energy change -10.4 ± 0.3 kcal/mol
→ O=COCCl.[H][H]: barrier 87.7 ± 0.4 kcal/mol   energy change 12.9 ± 0.3 kcal/mol

* * *

C[C@@H]1C(=O)[C@@H]1F.O=C(F)SSF
→ CC1C(F)C1(F)OS(=S)C(=O)F: barrier 39.0 ± 0.9 kcal/mol   energy change -5.2 ± 0.8 kcal/mol
→ CC1=C(O[C@](O)(F)SSF)[C@@H]1F: barrier 39.2 ± 0.9 kcal/mol   energy change 2.5 ± 0.8 kcal/mol

* * *

C/C=C/O/C(F)=N\C
→ C=N[C@@]1(F)O[C@H]1CC: barrier 50.8 ± 0.6 kcal/mol   energy change 7.6 ± 0.6 kcal/mol
→ C=CC.C=NC(=O)F: barrier 62.4 ± 0.6 kcal/mol   energy change 1.6 ± 0.6 kcal/mol

* * *

BO.COCCOC
→ COCC(BO)OC.[H][H]: barrier 45.9 ± 0.6 kcal/mol   energy change 0.5 ± 0.6 kcal/mol
→ COCC([BH2-][OH2+])OC: barrier 53.2 ± 0.6 kcal/mol   energy change 8.9 ± 0.6 kcal/mol

* * *

CCC1(O)CON1C
→ C=O.CC/C(O)=N/C: barrier 38.0 ± 2.1 kcal/mol   energy change -29.4 ± 0.6 kcal/mol
→ C=O.CC/C(O)=N\C: barrier 40.7 ± 2.1 kcal/mol   energy change -30.3 ± 0.6 kcal/mol